Calculated reaction path (electronic energies, gas phase; ±0.5 kcal/mol)

CPC#CC(O)Cl → CPC#CC=O.Cl (loss of hydrogen chloride)

Reactant (Å):
C 1.185 1.297 1.988
P 0.745 2.011 0.348
C -0.075 0.618 -0.372
C -0.559 -0.342 -0.933
C -1.115 -1.499 -1.620
O -0.242 -2.083 -2.519
Cl -1.662 -2.697 -0.369
H 2.018 0.612 1.853
H 0.356 0.771 2.452
H 1.513 2.109 2.635
H -0.433 2.684 0.736
H -2.012 -1.240 -2.171
H 0.611 -2.187 -2.088

Transition state (Å), 36.5 kcal/mol above it:
C 1.036 1.212 1.917
P 0.599 2.118 0.376
C -0.131 0.799 -0.528
C -0.462 -0.205 -1.138
C -0.947 -1.224 -1.955
O -0.280 -2.231 -2.389
Cl -0.659 -2.642 0.274
H 1.876 0.557 1.700
H 0.211 0.621 2.302
H 1.351 1.948 2.656
H -0.617 2.704 0.780
H -1.893 -1.060 -2.460
H 0.249 -2.546 -1.594

Product (Å), at 1.6 kcal/mol:
C 0.634 1.042 1.952
P 0.518 2.074 0.435
C -0.189 0.888 -0.665
C -0.522 0.013 -1.441
C -0.930 -1.047 -2.317
O -0.595 -2.207 -2.155
Cl 1.165 -2.676 0.451
H 1.375 0.266 1.774
H -0.311 0.578 2.218
H 0.979 1.675 2.769
H -0.687 2.754 0.710
H -1.572 -0.765 -3.158
H 0.466 -2.544 -0.630

Changing bonds at start, saddle and product (Å; atoms numbered as listed): C5–Cl7 1.82, 2.66, 3.83; O6–H13 0.96, 1.01, 1.89; Cl7–H13 2.90, 2.08, 1.29